Addition, calculated (gas phase, electronic energies; relative to separate molecules; closed-shell steps only; from a machine-learned potential)

barrier, reaction energy in kcal/mol
N#CC(N)=C=S.S=NCCS | N#C/C(N)=C(/[S-])[N+](=S)CCS | 0 ± 2 | -42 ± 2
N=CSO.O=NC1=COC1 | O=S=CNC1OC/C1=N\O | 5 ± 1 | -42 ± 1
C/C(=C\S)ON.C=C1C(=O)C1P | C[C@](C=S)(ON)[C@]1(C)C(=O)[C@H]1P | 13 ± 1 | -32 ± 1
N=CSO.O=NC1=COC1 | [O-]/N=C1\COC1/[NH+]=C/SO | 14 ± 1 | 9 ± 1
C=C=C1NC1O.C=C=NC[SiH3] | C=C(NC[SiH3])C(=C)C1=NC1O | 16 ± 1 | -53 ± 1
N#CC(N)=C=S.S=C1ON2NN12 | N#CC(=C=S)NC1(S)ON2NN21 | 24 ± 1 | -13 ± 1
C/N=c1\oc(Cl)cs1.OC1=COCP1 | C/N=C1\O[C@@](Cl)([C@@H]2OCPC2=O)CS1 | 25 ± 1 | -38 ± 1
Fn1sccc1=S.NC1CN=CN1 | N[C@@H]1C=N[C@@H]([C@H]2CSN(F)C2=S)N1 | 33 ± 1 | -12 ± 1
C=C=CC#CS.O=CC(O)O | C#C[C@@H](C#CS)[C@H](O)C(O)O | 34 ± 1 | -13 ± 1
CCC=C=CO.S=C=NC1CO1 | CCC(/C=C\O)C(=S)/N=C1/CO1 | 43 ± 1 | -22 ± 1
C[SiH](Br)C#N.Cc1cnc(=O)oc1 | C=C1C=NC(=O)O[C@@H]1/N=C/[Si@H](C)Br | 45 ± 1 | 15 ± 1
C=CC(=C)NC.N[C@@H]1C[C@H]1Br | CN/C(C)=C\C[C@@]1(Br)C[C@H]1N | 62 ± 1 | -23 ± 1
CC(=O)CC#N.NSN(F)OO | CC(=O)CC(=N)NSN(F)OO | 64 ± 1 | -11 ± 1
C#CNN=C.C[C@@H]1C[C@H]1C=O | C=NNC(=C)[C@@]1(C)C[C@H]1C=O | 78 ± 1 | -45 ± 1
C=CCC1CS1.CN(O)C1CN1 | C[C@@H](C[C@H]1CS1)N1C[C@@H]1N(C)O | 79 ± 1 | -24 ± 1